Lowest calculated barriers found (gas phase, electronic energies; reactants and products apart; from a machine-learned potential)

reactant: CC1C=NC=N1.ClN1NC2=NSN=C21
product: CC1=N[C@H](N2SN=C3NN(Cl)[C@H]32)N=C1
reaction energy: -7 ± 1 kcal/mol
barrier: 34 ± 1 kcal/mol

reactant: CC(=O)/N=C/CCO
product: C=CNC(C)=O.C=O
reaction energy: +15 ± 1 kcal/mol
barrier: 32 ± 1 kcal/mol

reactant: CC(=O)/N=C/CCO
product: C/C(O)=N/[C@H]1C[C@H]1O
reaction energy: +17 ± 1 kcal/mol
barrier: 51 ± 1 kcal/mol

reactant: CC(=O)/N=C/CCO
product: C/C(O)=N/[C@H]1C[C@@H]1O
reaction energy: +18 ± 1 kcal/mol
barrier: 53 ± 1 kcal/mol

reactant: CC(=O)/N=C/CCO
product: C=C/C=N/C(C)=O.O
reaction energy: +11 ± 1 kcal/mol
barrier: 64 ± 1 kcal/mol

reactant: CC(=O)/N=C/CCO
product: C=C(O)/N=C/CCO
reaction energy: +16 ± 1 kcal/mol
barrier: 73 ± 1 kcal/mol

reactant: BSCCC=C.CC(P)CC=N
product: BSCC[C@H](C)P[C@@H](C)CC=N
reaction energy: -25 ± 1 kcal/mol
barrier: 47 ± 1 kcal/mol

reactant: BSCCC=C.CC(P)CC=N
product: BSCC[C@H](C)P[C@H](C)CC=N
reaction energy: -26 ± 1 kcal/mol
barrier: 69 ± 1 kcal/mol

reactant: BSCCC=C.CC(P)CC=N
product: BSCCCCC(C)(P)CC=N
reaction energy: -22 ± 1 kcal/mol
barrier: 85 ± 1 kcal/mol

reactant: C=C=C(P)C(C)(C)[SiH2]C
product: C=CC(=P)C(C)(C)[SiH2]C
reaction energy: -12 ± 1 kcal/mol
barrier: 44 ± 1 kcal/mol

reactant: C=C=C(P)C(C)(C)[SiH2]C
product: C[SiH2]C(C)(C)C1=C(C)P1
reaction energy: -6 ± 1 kcal/mol
barrier: 58 ± 2 kcal/mol

reactant: C=C=C(P)C(C)(C)[SiH2]C
product: C=C/C(P)=C(/C)C[SiH2]C
reaction energy: -15 ± 1 kcal/mol
barrier: 58 ± 1 kcal/mol

reactant: C=C=C(P)C(C)(C)[SiH2]C
product: CC#CP.C[SiH]=C(C)C
reaction energy: +39 ± 1 kcal/mol
barrier: 69 ± 1 kcal/mol

reactant: C=NC(N)OC.CC1=C2CC12C
product: C=N[C@](N)(OC)[C@H]1CC(C)=C1C
reaction energy: -71 ± 1 kcal/mol
barrier: 13 ± 1 kcal/mol

reactant: CC1(C)CC2C=C2C1=N
product: C=C1C=CC(C)(C)C1=N
reaction energy: -53 ± 1 kcal/mol
barrier: 55 ± 1 kcal/mol

reactant: CC1(C)CC2C=C2C1=N
product: C=C(C)C.N=C=C1C=C1
reaction energy: +48 ± 1 kcal/mol
barrier: 62 ± 1 kcal/mol

reactant: CC1(C)CC2C=C2C1=N
product: CC(C)CC1C=C1C#N
reaction energy: -13 ± 1 kcal/mol
barrier: 91 ± 1 kcal/mol

reactant: CC1(C)CC2C=C2C1=N
product: CC1(C)C[C@]23C=C2[C@]13N
reaction energy: +35 ± 1 kcal/mol
barrier: 96 ± 1 kcal/mol